Calculated reaction path (gas phase, electronic energies; from a machine-learned potential, ±2 kJ/mol)

[SiH3][C@]1(Cl)CC[Si@H](Cl)O1 → O=C([SiH3])CC[SiH](Cl)Cl

Start (Å)
Si 2.2 -0.1 1.1
C 0.3 -0.1 0.7
Cl -0.5 -0.7 2.1
C -0.1 -0.9 -0.5
C -1.5 -0.5 -0.9
Si -1.4 1.3 -0.6
Cl -0.9 2.4 -2.3
O -0.1 1.3 0.4
H 2.9 0.4 -0.1
H 2.4 0.9 2.2
H 2.6 -1.4 1.4
H 0.6 -0.8 -1.3
H -0.1 -2.0 -0.3
H -1.7 -0.7 -2.0
H -2.3 -0.9 -0.3
H -2.5 2.0 -0.0

Saddle point (Å), 120 kJ/mol above the start
Si 2.3 -0.2 1.1
C 0.7 0.1 0.2
Cl -1.4 -0.0 1.9
C -0.0 -0.9 -0.6
C -1.4 -0.5 -1.1
Si -1.5 1.2 -0.3
Cl -1.4 2.5 -1.9
O 0.2 1.3 0.1
H 3.4 -0.0 0.2
H 2.4 0.9 2.2
H 2.3 -1.5 1.7
H 0.7 -1.1 -1.5
H 0.0 -1.9 -0.1
H -1.5 -0.4 -2.1
H -2.2 -1.2 -0.7
H -2.6 1.9 0.4

Product (Å), 22 kJ/mol from the start
Si 2.6 -0.6 0.9
C 1.0 0.1 0.0
Cl -1.7 0.9 1.9
C -0.1 -0.8 -0.4
C -1.2 -0.1 -1.1
Si -2.2 1.1 -0.0
Cl -1.9 3.0 -0.6
O 0.9 1.3 -0.1
H 3.7 -0.7 -0.2
H 3.0 0.4 1.9
H 2.4 -1.9 1.4
H 0.4 -1.6 -1.1
H -0.4 -1.4 0.5
H -0.9 0.5 -1.9
H -1.9 -0.8 -1.5
H -3.6 0.8 -0.2

Changing bonds at start, saddle and product (Å; atoms numbered as listed): C2-Cl3 1.83, 2.67, 3.44; Si6-O8 1.66, 1.80, 3.15; Cl3-Si6 3.52, 2.49, 2.05